Calculated reactions (gas phase, no zero-point energy; relative to separate molecules; from a machine-learned potential, ±1.1 kcal/mol)

CP[NH:2]C=[CH2:1].C[c:3]1oc(=S)oso[c:4]1Br>>CP/[N:2]=C/[CH2:1][C@:3]1(C)OC(=S)OSO[C@H:4]1Br
broken N2–H5; formed C1–C3, H5–C4
Ea = 25.0 kcal/mol

CP[NH:2]C=[CH2:1].C[c:3]1oc(=S)oso[c:4]1Br>>CP/[N:2]=C/[CH2:1][C@:4]1(Br)OSOC(=S)O[C@H:3]1C
broken N2–H5; formed C1–C4, H5–C3
Ea = 28.5 kcal/mol

C=CN[PH:1]C.Cc1o[c:2](=[S:3])osoc1Br>>C=CN[P:1](C)[C:2]1([SH:3])OSOC(Br)=C(C)O1
broken P1–H4; formed P1–C2, H4–S3
Ea = 51.0 kcal/mol